Computed reactions, easiest found (electronic energies, gas phase; reactants and products apart; from a machine-learned potential, ±0.7 kcal/mol)

CC/C=N/C=N.C[SiH](F)Br
* C.CC/C=N/C=N/[SiH](F)Br, Ea = 46.2 kcal/mol   ΔE -13.7 kcal/mol
* CCC/N=C/N[Si](C)(F)Br, Ea = 50.8 kcal/mol   ΔE -50.6 kcal/mol